Calculated reaction path (electronic energies, gas phase; ±0.5 kcal/mol)

CS[C@H]1C=N[C@H](C)C1 → C=S.CC1CC=CN1

Reactant (Å):
C 0.223 -2.519 0.424
S 0.896 -2.177 -1.211
C 0.501 -0.413 -1.384
C -0.988 -0.205 -1.323
N -1.434 0.395 -0.293
C -0.300 0.797 0.559
C -0.446 2.248 0.973
C 0.978 0.510 -0.255
H 0.312 -3.592 0.568
H -0.826 -2.236 0.486
H 0.794 -2.012 1.199
H 0.917 -0.156 -2.357
H -1.659 -0.605 -2.076
H -0.346 0.167 1.453
H -0.441 2.889 0.090
H 0.379 2.547 1.619
H -1.383 2.402 1.505
H 1.352 1.441 -0.683
H 1.776 0.068 0.338

Transition state (Å), 47.7 kcal/mol above it:
C 0.031 -2.431 0.426
S 0.806 -2.269 -1.050
C 0.645 -0.176 -1.465
C -0.754 -0.215 -1.355
N -1.149 -0.129 -0.060
C -0.076 0.618 0.659
C -0.541 2.039 0.910
C 1.174 0.552 -0.250
H -0.754 -3.177 0.483
H -1.029 -1.198 0.325
H 0.569 -2.218 1.341
H 1.157 -0.132 -2.417
H -1.423 -0.609 -2.105
H 0.099 0.115 1.608
H -0.737 2.542 -0.037
H 0.227 2.598 1.446
H -1.456 2.047 1.500
H 1.500 1.556 -0.529
H 2.013 0.034 0.206

Product (Å), at +32.4 kcal/mol:
C 0.346 -2.918 0.701
S 1.016 -2.869 -0.762
C 0.554 0.233 -1.695
C -0.691 -0.220 -1.513
N -1.175 -0.023 -0.213
C -0.108 0.655 0.563
C -0.586 2.033 0.985
C 1.111 0.733 -0.390
H -0.630 -3.364 0.870
H -1.543 -0.859 0.220
H 0.843 -2.504 1.574
H 1.079 0.248 -2.636
H -1.337 -0.672 -2.248
H 0.128 0.064 1.448
H -0.833 2.619 0.098
H 0.190 2.557 1.543
H -1.479 1.964 1.604
H 1.476 1.760 -0.456
H 1.947 0.112 -0.057

Changing bonds at start, saddle and product (Å; atoms numbered as listed): C1-H10 1.09, 1.63, 2.84; S2-C3 1.82, 2.14, 3.27; N5-H10 2.81, 1.14, 1.01


C=C/C(C)=C(\O)C(=O)CC → C/C=C(/C)C(=O)C(=O)CC ([1,5] hydrogen shift)

Reactant (Å):
C 0.484 -3.063 1.504
C -0.159 -2.631 0.412
C -0.235 -1.240 -0.068
C -0.082 -1.094 -1.558
C -0.530 -0.230 0.783
O -0.807 -0.413 2.099
C -0.657 1.228 0.435
O -1.415 1.922 1.078
C 0.216 1.837 -0.648
C 0.624 3.260 -0.289
H 0.492 -4.112 1.758
H 1.045 -2.391 2.141
H -0.649 -3.365 -0.219
H -0.519 -0.184 -1.950
H -0.579 -1.932 -2.048
H 0.967 -1.132 -1.856
H -0.840 -1.362 2.266
H 1.087 1.207 -0.825
H -0.362 1.847 -1.575
H 1.228 3.274 0.615
H 1.207 3.697 -1.098
H -0.253 3.875 -0.114

Transition state (Å), 24.1 kcal/mol above it:
C -0.159 -2.967 1.701
C -0.283 -2.590 0.348
C -0.011 -1.310 -0.144
C -0.091 -1.047 -1.626
C -0.079 -0.287 0.818
O -0.066 -0.515 2.075
C -0.410 1.151 0.444
O -1.345 1.699 0.980
C 0.487 1.862 -0.547
C 0.499 3.366 -0.328
H -0.659 -3.877 2.005
H 0.805 -2.818 2.181
H -0.792 -3.263 -0.336
H -0.885 -0.348 -1.889
H -0.290 -1.981 -2.149
H 0.846 -0.653 -2.016
H -0.397 -1.721 2.183
H 1.489 1.433 -0.496
H 0.108 1.631 -1.546
H 0.933 3.614 0.638
H 1.082 3.857 -1.105
H -0.514 3.762 -0.348

Product (Å), at -11.9 kcal/mol:
C 0.137 -3.043 1.558
C -0.455 -2.617 0.254
C -0.363 -1.420 -0.345
C -1.045 -1.132 -1.655
C 0.443 -0.328 0.258
O 1.463 -0.501 0.896
C -0.068 1.115 0.115
O -1.261 1.324 0.108
C 0.975 2.197 0.071
C 0.372 3.587 0.014
H -0.577 -3.660 2.104
H 1.026 -3.650 1.386
H -1.049 -3.366 -0.262
H -1.854 -0.416 -1.528
H -1.449 -2.052 -2.072
H -0.345 -0.715 -2.381
H 0.434 -2.202 2.175
H 1.624 2.058 0.937
H 1.612 1.995 -0.795
H -0.246 3.775 0.890
H 1.156 4.342 -0.024
H -0.261 3.701 -0.862

Bond lengths, start to saddle to product (Å; atoms in order): O6-H17 0.96, 1.26, 2.36; C1-H17 2.29, 1.36, 1.08